[1,3] hydrogen shift, calculated reaction energy and barrier (gas phase, no zero-point energy; closed-shell steps only)

reaction energy, barrier in kcal/mol
CNSC1(C(C)=O)CCS1 → C=C(O)C1(SNC)CCS1: 13.4 ± 0.7, 72.5 ± 0.7
CNC(C)(C)C(N)NCCl → C[NH2+]C(C)(C)[C-](N)NCCl: 66.4 ± 0.7, 71.4 ± 0.7
CC(=O)OC(=S)CO → CC(=O)O/C(S)=C\O: 1.4 ± 0.6, 58.2 ± 0.6
CNC(CF)/C(N)=C(\C)Br → CN/C(CF)=C(/[NH3+])[C-](C)Br: 63.6 ± 0.7, 76.6 ± 0.7
CC(C)=C=C=C(O)O → CC(C)=C=CC(=O)O: -36.1 ± 0.3, 33.8 ± 0.3
CC1(Br)S[SiH2]C=C=C1O → CC1(Br)S[SiH2]C=CC1=O: -38.6 ± 0.6, 32.7 ± 0.6
C=C(O)/N=C(\N)CC → C=C([O-])NC(=[NH2+])CC: 7.3 ± 0.6, 36.5 ± 0.6
NC(=S)ON1CCC1Cl → N=C(S)ON1CCC1Cl: 12.4 ± 0.6, 42.3 ± 0.6
CCC(=O)N(N)CF → C/C=C(/O)N(N)CF: 24.4 ± 0.6, 69.2 ± 0.6
CC(N)(C=N)NCC(O)=S → CC(N)(C=N)NCC(=O)S: -1.4 ± 0.7, 30.5 ± 0.7
CC(C=O)C(=N)Br → C/C(=C\O)C(=N)Br: 4.8 ± 0.5, 73.5 ± 0.5
ClCC[CH+]Br → Cl[CH+]CCBr: 0.0 ± 0.3, 17.2 ± 0.4
B/C(C)=C1/[C@@H](C)[C@H]1N=O → B/C(C)=C1\C(=N/O)C1C: -2.9 ± 0.6, 60.7 ± 0.6
C=C(N)NN=C(C)C → CC(=N)NN=C(C)C: -9.1 ± 0.6, 57.8 ± 0.6
NCC(CF)SN → NS[C-](C[NH3+])CF: 32.6 ± 0.5, 60.2 ± 0.5
C/C(=N/N)C(Cl)Cl → C=C(NN)C(Cl)Cl: 10.2 ± 0.5, 69.1 ± 0.5